Calculated reaction energies (electronic energies, gas phase; reactants and products apart; machine-learned potential, ±0.8 kcal/mol)

C(C=[CH2:4])=[CH2:3].NC(=O)[c:2]1cccc[cH:1]1>>NC(=O)[C@@:2]12C=CC=C[C@@H:1]1[CH2:3]C=C[CH2:4]2
formed C1–C3, C2–C4
energy change -8 kcal/mol

OCCC[C:1](/N=C\C(=[O:3])[OH:4])=[O:2]>>OCCC[C:1]1([OH:2])N=CC(=[O:4])[O:3]1
broken O4–H5; formed C1–O3, O2–H5
energy change -3 kcal/mol

O=C(O)/C=N\[C:1](CCC[OH:3])=[O:2]>>O=C(O)/C=N\[C:1]1([OH:2])CCC[O:3]1
broken O3–H4; formed C1–O3, O2–H4
energy change 0 kcal/mol

O=C(CCCO)/N=[CH:1]\[C:2](=O)[OH:3]>>O=C(CCCO)N=[CH2:1].O=[C:2]=[O:3]
broken C1–C2, O3–H4; formed C1–H4
energy change -9 kcal/mol

O=C(CCCO)/N=[CH:1]\C(O)=[O:2]>>O=C(CCCO)N=[C:1]=C(O)[OH:2]
broken C1–H3; formed O2–H3
energy change 44 kcal/mol

C1=C([C@H:4]2C(=[O:1])[C@@H:2]2[OH:3])C1>>C1=C(/[CH:4]=C(/[OH:1])[CH:2]=[O:3])C1
broken C2–C4, O3–H5; formed O1–H5
energy change -39 kcal/mol

O=[C:1]1[C@H](O)[C@H:2]1C1=[CH:3]C1>>O=[C:1]1[C@H](O)[CH:2]=C2C[C@@H:3]21
broken C1–C2; formed C1–C3
energy change -33 kcal/mol